Computed reactant, transition state and product (electronic energies, gas phase; from a machine-learned potential, ±2 kJ/mol)

CC/C(S)=C/CP → C=CC(=S)CC.P

Start (Å)
C -2.67 0.31 -0.02
C -1.67 0.09 1.11
C -0.34 -0.41 0.62
S -0.34 -2.13 0.20
C 0.74 0.38 0.52
C 2.10 -0.04 0.06
P 2.19 -0.06 -1.80
H -3.63 0.65 0.38
H -2.84 -0.61 -0.57
H -2.30 1.06 -0.71
H -2.07 -0.63 1.83
H -1.50 1.02 1.65
H 0.56 -2.08 -0.79
H 0.61 1.42 0.78
H 2.86 0.62 0.48
H 2.31 -1.06 0.40
H 3.60 -0.07 -1.93
H 2.09 1.33 -1.99

Saddle point (Å), 192 kJ/mol above the start
C -2.39 0.61 -0.01
C -1.59 0.16 1.22
C -0.27 -0.44 0.83
S -0.21 -2.00 0.19
C 0.87 0.36 0.78
C 2.09 -0.12 0.34
P 1.71 -0.84 -2.25
H -3.34 1.04 0.29
H -2.58 -0.24 -0.66
H -1.83 1.35 -0.58
H -2.17 -0.57 1.78
H -1.41 1.01 1.88
H 0.85 -1.54 -0.96
H 0.75 1.42 0.96
H 2.92 0.57 0.21
H 2.33 -1.17 0.44
H 2.95 -0.24 -1.95
H 1.02 0.39 -2.31

Product (Å), 83 kJ/mol from the start
C -2.14 0.82 0.06
C -1.61 0.13 1.32
C -0.29 -0.54 1.05
S -0.18 -2.15 0.81
C 0.85 0.38 0.97
C 2.11 0.00 0.72
P 1.40 -1.09 -3.03
H -3.08 1.32 0.27
H -2.29 0.10 -0.73
H -1.43 1.58 -0.30
H -2.33 -0.62 1.66
H -1.48 0.86 2.12
H 1.02 -1.68 -1.80
H 0.63 1.43 1.13
H 2.91 0.73 0.69
H 2.36 -1.04 0.57
H 2.59 -0.55 -2.51
H 0.66 0.09 -2.78

Changing bonds at start, saddle and product (Å; atoms numbered as listed): S4-H13 1.34, 1.62, 2.92; C6-P7 1.86, 2.71, 3.98; P7-H13 2.78, 1.71, 1.41